Computed activation energies (electronic energies, gas phase; closed-shell steps only)

reactant: C=CC1=[N:1]C[NH:2][O:3][CH2:4]1
product: C=CC([NH:1]C[N:2]=[O:3])=[CH2:4]
bonds: broken N2–H5, O3–C4; formed N1–H5
barrier: 237 ± 2 kJ/mol

reactant: C=CC1=N[CH2:1][NH:2][O:3]C1
product: C=C/C(C[OH:3])=N/[CH:1]=[NH:2]
bonds: broken C1–H4, N2–O3; formed O3–H4
barrier: 259 ± 9 kJ/mol

reactant: C=CC1=N[CH2:1][NH:2]O[CH2:3]1
product: C=C/C(N=[CH2:1])=[CH:3]/O[NH2:2]
bonds: broken C1–N2, C3–H4; formed N2–H4
barrier: 268 ± 2 kJ/mol

reactant: C(C1=N[CH2:2]NOC1)=[CH2:1]
product: C(=C1\CON[CH:2]=N1)/[CH3:1]
bonds: broken C2–H3; formed C1–H3
barrier: 322 ± 2 kJ/mol

reactant: C=CC1=[N:1][CH2:2][NH:3]OC1
product: C=CC(CO[N:3]=[CH2:2])=[NH:1]
bonds: broken N1–C2, N3–H4; formed N1–H4
barrier: 410 ± 2 kJ/mol

reactant: S=[C:2]1OCN([SiH3:1])C[S:3]1
product: S=[CH:2]OCN1C[S:3][SiH2:1]1
bonds: broken Si1–H4, C2–S3; formed Si1–S3, C2–H4
barrier: 249 ± 3 kJ/mol

reactant: [SiH3]N1CS[C:3](=S)[O:2][CH2:1]1
product: [SiH3]N(CS[CH:3]=S)[CH:1]=[O:2]
bonds: broken C1–H4, O2–C3; formed C3–H4
barrier: 261 ± 2 kJ/mol

reactant: [SiH3][N:1]1CS[C:4](=S)[O:3][CH2:2]1
product: [CH2:2]=[O:3].[SiH3][N:1]1CS[C:4]1=S
bonds: broken N1–C2, O3–C4; formed N1–C4
barrier: 270 ± 2 kJ/mol

reactant: C1O[C:2](=[S:3])SCN1[SiH3:1]
product: C1O[C:2]2([SH:3])SCN1[SiH2:1]2
bonds: broken Si1–H4; formed Si1–C2, S3–H4
barrier: 273 ± 2 kJ/mol

reactant: BO[CH:1]([OH:2])[O:3]C=[C:4]=C
product: BO[CH:1]=[O:2].C=[CH:4]C=[O:3]
bonds: broken C1–O3, O2–H5; formed C4–H5
barrier: 127 ± 2 kJ/mol

reactant: B[O:1][CH:2](OC=C=C)[OH:3]
product: B[OH:1].C=C=CO[CH:2]=[O:3]
bonds: broken O1–C2, O3–H4; formed O1–H4
barrier: 180 ± 2 kJ/mol

reactant: BO[CH:1]([OH:2])[O:3]C=C=C
product: BO[CH:1]=[O:2].C=C=C[OH:3]
bonds: broken C1–O3, O2–H4; formed O3–H4
barrier: 197 ± 2 kJ/mol

reactant: BO[CH:1](O)[O:2][CH:3]=C=[CH2:4]
product: BO[C:1](O)=[O:2].C(#[CH:3])[CH3:4]
bonds: broken C1–H5, O2–C3; formed C4–H5
barrier: 221 ± 2 kJ/mol

reactant: BOC(OC=[C:2]=[CH2:3])[OH:1]
product: BOC1OC=[C:2]([CH3:3])[O:1]1
bonds: broken O1–H4; formed O1–C2, C3–H4
barrier: 240 ± 3 kJ/mol